Computed reactions, easiest found (electronic energies, gas phase; products apart; closed-shell steps only; from a machine-learned potential)

Start: COCC1=CCCN1C

| product | barrier (kJ/mol) | reaction energy (kJ/mol) | kind |
|---|---|---|---|
| CO/C=C1\[CH-]CC[NH+]1C | 311 ± 3 | 242 ± 3 | [1,3] hydrogen shift |
| C=C1C=CCN1C.CO | 364 ± 3 | 41 ± 3 | loss of methanol |

---

Start: N1=C(C2=NN2)N1

| product | barrier (kJ/mol) | reaction energy (kJ/mol) | kind |
|---|---|---|---|
| N#CNNC#N | 99 ± 4 | -353 ± 2 |  |
| N=C=NC1=NN1 | 122 ± 9 | -242 ± 2 |  |
| N#CNN=C=N | 128 ± 9 | -338 ± 2 |  |
| [NH-]C1=C=N[NH+]=N1 | 161 ± 9 | -99 ± 10 |  |

---

Start: C/C(Cl)=C(/C)C1=C(O)C1

| product | barrier (kJ/mol) | reaction energy (kJ/mol) | kind |
|---|---|---|---|
| C/C(=C1\CC1=O)C(C)Cl | 135 ± 3 | -43 ± 3 | [1,5] hydrogen shift |
| C=C(Cl)/C(C)=C1/CC1O | 194 ± 3 | -38 ± 3 | [1,5] hydrogen shift |
| CC(=C=O)/C(C)=C(\C)Cl | 242 ± 3 | -153 ± 3 |  |
| C=C(C=O)/C(C)=C(\C)Cl | 270 ± 3 | -158 ± 3 |  |

---

Start: C=C=COC(C)(Br)C=O

| product | barrier (kJ/mol) | reaction energy (kJ/mol) | kind |
|---|---|---|---|
| C=C(C=O)O/C=C(/C)Br | 167 ± 3 | -72 ± 3 | [3,3] sigmatropic shift |
| C=C(Br)C=O.C=CC=O | 183 ± 3 | -34 ± 3 |  |
| Br.C=C=COC(=C)C=O | 186 ± 3 | 80 ± 3 | loss of hydrogen bromide |
| C=C[C@H]1O[C@](C)(Br)C1=O | 197 ± 9 | -89 ± 3 |  |
| CC1=COC(C)(Br)C1=O | 246 ± 3 | -210 ± 3 |  |
| C/C(Br)=C/O.C=C=C=O | 258 ± 9 | 53 ± 3 |  |
| C=CC=O.CC(Br)=C=O | 260 ± 3 | -16 ± 3 |  |

---

Start: C[C@H]1OC[C@]12C[C@@H]2O

| product | barrier (kJ/mol) | reaction energy (kJ/mol) | kind |
|---|---|---|---|
| C[C@H]1OC[C@@]1(C)C=O | 293 ± 1 | -92 ± 1 |  |
| C[C@H]1OC[C@@H]1CC=O | 303 ± 1 | -89 ± 1 |  |

---

Start: C=CCC/C(=C\N)CC

| product | barrier (kJ/mol) | reaction energy (kJ/mol) | kind |
|---|---|---|---|
| C=CCC(N)C(=C)CC | 164 ± 3 | 13 ± 3 | [3,3] sigmatropic shift |
| CCC1(C=N)CCCC1 | 218 ± 3 | -73 ± 3 |  |

---

Start: C=NC(=O)C(=O)N=S

| product | barrier (kJ/mol) | reaction energy (kJ/mol) | kind |
|---|---|---|---|
| O=C=NCSN=C=O | 71 ± 9 | -210 ± 9 | [3,3] sigmatropic shift |

---

Start: C[C@H]1NSC[C@@H]1N

| product | barrier (kJ/mol) | reaction energy (kJ/mol) | kind |
|---|---|---|---|
| C[C@@H](N)[C@@H](N)C=S | 288 ± 2 | 24 ± 2 |  |
| CC1=CCSN1.N | 297 ± 2 | 54 ± 2 | loss of ammonia |
| CC1[NH2+]SC[C-]1N | 328 ± 2 | 297 ± 2 | hydrogen shift |
| CSNC(C)C=N | 403 ± 2 | 59 ± 2 |  |